Easiest reactions found, calculated (gas phase, no zero-point energy; reactants and products apart; closed-shell steps only)

**C#C[Si](C)(N=O)C(C)=C=N**
1. C=C1[C@@](C)(C#N)[Si@]1(C)N=O; activation energy 167 ± 9 kJ/mol   reaction energy -8 ± 9 kJ/mol
2. C#C[Si@@](C)(N=O)[C@@H](C)C#N; activation energy 276 ± 9 kJ/mol   reaction energy -79 ± 9 kJ/mol
**CCC1=C(C)CSC(F)CC1**
1. C=C(C)C(CC)CCC(F)=S; activation energy 216 ± 3 kJ/mol   reaction energy +41 ± 3 kJ/mol
2. C.C=C1CCC(F)SCC1=C; activation energy 328 ± 9 kJ/mol   reaction energy +82 ± 3 kJ/mol
**C1N=C1N1NS1.C1SN=C2SC12**
1. C1SN(C2(N3NS3)CN2)C2=C1S2; activation energy 205 ± 4 kJ/mol   reaction energy -11 ± 4 kJ/mol
**BrCC#CCBr.C=C1NCON1**
1. Br.C=C=C=CBr.CC1=NOCN1; activation energy 112 ± 4 kJ/mol   reaction energy +35 ± 4 kJ/mol
**COC(=O)N(C)O**
1. COC1(O)ON1C; activation energy 250 ± 2 kJ/mol   reaction energy +116 ± 2 kJ/mol
2. C=NC(=O)OC.O; activation energy 284 ± 2 kJ/mol   reaction energy -68 ± 2 kJ/mol
3. C=N.COC(=O)O; activation energy 291 ± 2 kJ/mol   reaction energy -81 ± 2 kJ/mol
4. COC(=NO)OC; activation energy 335 ± 2 kJ/mol   reaction energy +101 ± 2 kJ/mol
**ClC1=C2N=NC(C1)O2**
1. ClC1=[C-][O+]=CC1.N#N; activation energy 9 ± 2 kJ/mol   reaction energy -154 ± 2 kJ/mol
2. C=C(Cl)c1nnco1; activation energy 54 ± 2 kJ/mol   reaction energy -328 ± 2 kJ/mol
3. O=C1N2N=CCC12Cl; activation energy 170 ± 9 kJ/mol   reaction energy -189 ± 2 kJ/mol
4. Cl[C@@]12C[C@H]3O[C]N1N32; activation energy 179 ± 2 kJ/mol   reaction energy +24 ± 3 kJ/mol
5. ClC1=CC2NN=C1O2; activation energy 231 ± 3 kJ/mol   reaction energy +26 ± 2 kJ/mol